Isomers by computed energy, kcal/mol (electronic energies, gas phase; best shapes found; from a machine-learned potential)

NC(=O)COC(=S)CC(F)(F)F  0.0
N=C(O)COC(=S)CC(F)(F)F  12.5 ± 0.8
O=C1COC(CC(F)(F)F)SN1  16.9 ± 0.8
N=C1COC(CC(F)(F)F)SO1  35.8 ± 0.8
NC(=O)/C=[O+]\C([S-])CC(F)(F)F  66.6 ± 2.2

O=C=C1NC=CCCO1  0.0
C=C/C=C\NC(O)=C=O  6.1 ± 0.6
O=C=C=N/C=C\CCO  19.6 ± 0.7
[O-]C1=C2[NH+]=CC1CCO2  32.2 ± 2.1
N=CC1CCOC#CO1  61.8 ± 0.6

C=C(CC=O)C(=S)Br  0.0
S=C(Br)C1=CCOC1  0.1 ± 0.6
BrC1=C2COCC2S1  17.8 ± 0.6
[S-]/C(Br)=C1/CC=[O+]C1  40.2 ± 0.6

C=C=C(C)SC(C)=O  0.0
CC#CCOC(C)=S  12.3 ± 0.6
C=C=C(C)OC(C)=S  15.1 ± 0.6
C=C(S)OCC#CC  29.8 ± 0.6

CC1=C(Cl)NCSC1=O  0.0
CC(=C=O)C1(Cl)NCS1  33.6 ± 0.6
C=[NH+]C1(Cl)SC([O-])=C1C  52.2 ± 0.7
C=[NH+]C([S-])(Cl)C(C)=C=O  53.5 ± 0.6
CC(=C=O)/C(Cl)=[NH+]/C[S-]  54.6 ± 0.7
CC(=C=O)/C(Cl)=[NH+]\C[S-]  54.7 ± 0.6

N/C(CS)=N/C=S  0.0
NC1CSSC=N1  1.5 ± 0.5
N=CCSSC=N  10.4 ± 0.5
NC(C=S)NC=S  11.2 ± 0.6
SSCC1N=CN1  22.2 ± 0.5